Computed activation energies (gas phase, electronic energies; closed-shell steps only)

C=CC1(NN)CCCCC1=O

| product | barrier (kJ/mol) |
|---|---|
| C/C=C1/CCCCC1=O.N=N | 210 ± 3 |
| C=C[C@]1(N=N)CCCC[C@@H]1O | 262 ± 3 |
| NNC12CCCC=C1OCC2 | 292 ± 9 |
| C=C.N/N=C1\CCCCC1=O | 293 ± 9 |
| C=CC1=C([O-])CCCC1.N=[NH2+] | 389 ± 9 |